Computed barriers for different R in [R]COC(=N)CC(=O)O (electronic energies, gas phase; products apart; closed-shell steps only; lowest routes found; ±0.03 eV)

R = 2-furyl: N=C(CC(=O)O)OCc1ccco1 → N#CCC(=O)O.OCc1ccco1

| R | barrier relative to R = H (eV) | reaction energy (eV) |
|---|---|---|
| methylsulfonyl | -0.40 | 0.47 |
| methylthio | -0.19 | 0.47 |
| 2-furyl | -0.03 | 0.66 |
| H | 0.00 | 0.71 |
| silyl | 0.17 | 0.74 |
(R = H: 2.90 eV)